Computed reactions and their energies (gas phase, no zero-point energy; products apart; closed-shell steps only)

reaction, reaction energy (kcal/mol)
C/N=C/C(C)(Cl)N(C)N>>C=N/C=C(\C)N(C)N.Cl  18 ± 1
C/N=C/C(C)(Cl)N(C)N>>CN=C=C(C)N(C)N.Cl  31 ± 1
C/N=C/C(C)(Cl)N(C)N>>CN/C=C(/C)Cl.CN=N  19 ± 1
CC/C(C)=C(/O)C(C)CO>>C/C=C(\O)C(C)CC.C=O  20 ± 1
CC/C(C)=C(/O)C(C)CO>>CC[C@H](C)C(=O)[C@H](C)CO  -10 ± 1
CC/C(C)=C(/O)C(C)CO>>CC[C@H](C)C(=O)[C@@H](C)CO  -9 ± 1
CC/C(C)=C(/O)C(C)CO>>C=C(C)/C(O)=C(/C)CC.O  12 ± 1
CC/C(C)=C(/O)C(C)CO>>CCC(C)=C=C(C)CO.O  25 ± 1
CC/C(C)=C(/O)C(C)CO>>C[C@H](CO)[C@H](O)C1(C)CC1  11 ± 1
CC/C(C)=C(/O)C(C)CO>>C=O.CC/C(C)=C(/O)CC  21 ± 1
CB(O)C#CC(=N)CF>>CB(O)C#C/C(N)=C\F  3 ± 1
CB(O)C#CC(=N)CF>>CB([O-])C#CC(=[NH2+])CF  39 ± 1
CB(O)C#CC(=N)CF>>CB1O/C1=C/C(=N)CF  22 ± 1
CB(O)C#CC(=N)CF>>CB(O)/C=C1N=C/1CF  20 ± 1
CB(O)C#CC(=N)CF>>C#CB(C)O.N#CCF  14 ± 1
CNO/C(=C\Br)CCO>>C=N.O=C(CBr)CCO  -33 ± 1
CNO/C(=C\Br)CCO>>C=C(CBr)ONC.C=O  17 ± 1
CNO/C(=C\Br)CCO>>CNO.OCC=C=CBr  31 ± 1
C[O+]([BH2-]C1CCO1)C(Br)=C=S>>COBC1CCO1.SC#CBr  -23 ± 1
C[O+]([BH2-]C1CCO1)C(Br)=C=S>>B[O+](C)/C(Br)=C(/[S-])C1CCO1  13 ± 1
C[O+]([BH2-]C1CCO1)C(Br)=C=S>>COBC1CCO1.S=C=CBr  -40 ± 1
C[O+]([BH2-]C1CCO1)C(Br)=C=S>>C=[O+][BH2-]C1CCO1.SC#CBr  26 ± 1
C[O+]([BH2-]C1CCO1)C(Br)=C=S>>C=C[BH2-][O+](C)C(Br)=C=S.C=O  11 ± 1
C[O+]([BH2-]C1CCO1)C(Br)=C=S>>C.S=C=C(Br)OBC1CCO1  -39 ± 1
C=C1[C@H](C)OC[C@@H](C)[C@@H]1C>>C/C=C(\C)[C@@H](C)[C@H](C)C=O  3 ± 1
C=C1[C@H](C)OC[C@@H](C)[C@@H]1C>>C/C=C(/C)[C@@H](C)[C@H](C)C=O  3 ± 1
C=C1[C@H](C)OC[C@@H](C)[C@@H]1C>>C[C@H]1[C@H](C)CO[C@H]2C[C@]12C  48 ± 1
CC(=C=O)OC(N)Cl>>CC(=C=O)OC=N.Cl  10 ± 1
CC(=C=O)OC(N)Cl>>CC1=C(O)NC(Cl)O1  -16 ± 1
CC(=C=O)OC(N)Cl>>C[C@H]1O[C@@H](Cl)NC1=O  -43 ± 1
CC(=C=O)OC(N)Cl>>CC(O)=C=O.N=CCl  16 ± 1
C[C@H](Cl)[C@](C)(Cl)C(=O)S>>C[C@H](Cl)[C@](C)(Cl)C(O)=S  3 ± 1
C[C@H](Cl)[C@](C)(Cl)C(=O)S>>C=C(C(=O)S)C(C)Cl.Cl  19 ± 1
C[C@H](Cl)[C@](C)(Cl)C(=O)S>>C/C(Cl)=C(\O)S.C=CCl  46 ± 1
C[C@H](Cl)[C@](C)(Cl)C(=O)S>>C/C(Cl)=C(\C)C(=O)S.Cl  19 ± 1
C[C@H](Cl)[C@](C)(Cl)C(=O)S>>C[C@H](Cl)[C@H](C)Cl.O=C=S  -9 ± 1
C[C@H](Cl)[C@](C)(Cl)C(=O)S>>C[C@@]1(Cl)C(=O)C[C@@H]1Cl.S  31 ± 1
CCC(CO)C(=O)CCO>>C=O.CC/C=C(/O)CCO  31 ± 1
CCC(CO)C(=O)CCO>>C=C(O)C(CC)CO.C=O  33 ± 1
CCC(CO)C(=O)CCO>>CC[C@H](CO)[C@]1(O)CCO1  12 ± 1
CCC(CO)C(=O)CCO>>CC[C@H]1CO[C@@]1(O)CCO  14 ± 1
CCC(CO)C(=O)CCO>>CC[C@H](CO)[C@@]1(O)CCO1  16 ± 1
CCC(CO)C(=O)CCO>>C=CC(=O)C(CC)CO.O  11 ± 1
CCC(CO)C(=O)CCO>>CCC(CO)/C(O)=C\CO  14 ± 1
CCC(CO)C(=O)CCO>>CCC1COC1=O.CCO  12 ± 1
CCC(CO)C(=O)CCO>>C=O.CCCC(=O)CCO  18 ± 1
CC#CC(C#N)C(C)C>>C=CC.CC#CC=C=N  49 ± 1
CC#CC(C#N)C(C)C>>C=C=C1C(=N)C1C(C)C  45 ± 1
CC#CC(C#N)C(C)C>>CC1=C[C@H](C#N)[C@@H](C)C1  -31 ± 1
CC#CC(C#N)C(C)C>>CC#C[C@H]1[C]NC[C@@H]1C  39 ± 1
CC1=NCNCN1>>C=N.C=NC(C)=N  38 ± 1
CC1=NCNCN1>>CC1=NC[NH2+]C[N-]1  35 ± 1
CC1=NCNCN1>>C=NCNC(C)=N  11 ± 1
CC1=NCNCN1>>C=C1NCNCN1  13 ± 1
CC1=NCNCN1>>CC1=NCNC=N1.[H][H]  24 ± 1
CC1=C(OP)C(=S)O1>>CC(=O)C(=C=S)OP  -17 ± 1
CC1=C(OP)C(=S)O1>>CC#COP.O=C=S  -10 ± 1
CC1=C(OP)C(=S)O1>>CC1OC([S-])=C1[O+]=P  10 ± 2